Calculated relative energies of isomers, kJ/mol (gas phase, electronic energies; best shapes found; ±3 kJ/mol)

CCC(=O)SCCC(=O)C#N  0
CCC(=S)O/C(C#N)=C\CO  100
CCC(=S)OC1(C#N)CCO1  130
CCC(=S)OC(=C=N)CC=O  175

---

CC[C@@H](N)[C@@]1(C)CO[C@H](C)S1  0
CC[C@@H](N)C(=S)C[C@@H](C)OC  62
C=C(S[C@@H](C)OC)[C@H](N)CC  87